Calculated barriers (electronic energies, gas phase; closed-shell steps only)

reaction, barrier (kcal/mol)
CC(C)=C1CPCC1N>>CC(C)[C@]12CP1C[C@@H]2N,66.2 ± 2.1
CC(C)=C1CPCC1N>>CC(C)[C@]12CPC[C@H]1N2,80.1 ± 0.6
CC(C)=C1CPCC1N>>CPCC(C=N)=C(C)C,98.1 ± 0.6